Calculated reactions (gas phase, electronic energies; relative to separate molecules; ±4 kJ/mol)

Reactant: CC1CC(=S)P1.Cc1ososc1C
Product: C=C1OSOS[C@]1(C)[C@]1(S)C[C@H](C)P1
Barrier: 117 kJ/mol